Easiest reactions found, calculated (gas phase, electronic energies; reactants and products apart; closed-shell steps only; from a machine-learned potential)

Reactions of C=C(O)C(C)(N)/C(C)=N\C

| product | reaction energy (kcal/mol) | barrier (kcal/mol) | kind |
|---|---|---|---|
| C.C=N/C(C)=C(/N)C(=C)O | +13 ± 1 | 78 ± 1 | loss of methane |

Reactions of C/C=N/N(C)C=N

| product | reaction energy (kcal/mol) | barrier (kcal/mol) | kind |
|---|---|---|---|
| C=CNN(C)C=N | +6 ± 1 | 68 ± 1 | [1,3] hydrogen shift |

Reactions of CS/C=C(\C)C(C)C

| product | reaction energy (kcal/mol) | barrier (kcal/mol) | kind |
|---|---|---|---|
| C.C=C(C=S)C(C)C | +16 ± 1 | 71 ± 1 | loss of methane |

Reactions of Nc1c[nH]cc1N=S

| product | reaction energy (kcal/mol) | barrier (kcal/mol) | kind |
|---|---|---|---|
| N=C1C=[NH+]C=C1N[S-] | +14 ± 2 | 34 ± 2 | [1,4] hydrogen shift |
| NC1=C(N=S)CN=C1 | +5 ± 2 | 48 ± 2 | [1,5] hydrogen shift |
| NC1=CN=C/C1=N/S | +6 ± 2 | 88 ± 2 | [1,5] hydrogen shift |

Reactions of NCC1=C=CCCO1

| product | reaction energy (kcal/mol) | barrier (kcal/mol) | kind |
|---|---|---|---|
| C1=CC2(CN2)OCC1 | -28 ± 1 | 32 ± 1 |  |
| C#CC(=O)CN.C=C | +4 ± 1 | 37 ± 1 | retro-[4+2] cycloaddition |
| C=CC#CCN.C=O | +8 ± 1 | 39 ± 1 | retro-[4+2] cycloaddition |
| N[C@H]1C2=CCCO[C@H]21 | -3 ± 1 | 46 ± 1 |  |
| NCC#CCCC=O | -21 ± 1 | 51 ± 1 |  |

Reactions of C/C(OP)=C(/C#N)N(C)C

| product | reaction energy (kcal/mol) | barrier (kcal/mol) | kind |
|---|---|---|---|
| CC(O[PH-])C(C#N)=[N+](C)C | +32 ± 2 | 50 ± 2 | [1,3] hydrogen shift |

Reactions of ON1CCC1=S.SC1=NC1Cl

| product | reaction energy (kcal/mol) | barrier (kcal/mol) | kind |
|---|---|---|---|
| ON1CCC1=S.S=C1NC1Cl | 0 ± 1 | 13 ± 1 | hydrogen shift, carried by another molecule |
| ON1CC[C@H]1S[C@@]1(S)N=C1Cl | -3 ± 1 | 37 ± 1 | addition |

Reactions of C/N=C(/N)CPC

| product | reaction energy (kcal/mol) | barrier (kcal/mol) | kind |
|---|---|---|---|
| CNC(=N)CPC | -2 ± 1 | 45 ± 1 | [1,3] hydrogen shift |
| C=NC(=C)N.CP | +33 ± 1 | 68 ± 1 |  |
| C[N-]/C([NH3+])=C/PC | +38 ± 1 | 71 ± 1 | [1,3] hydrogen shift |
| CN=C=N.CPC | +21 ± 1 | 89 ± 1 |  |

Reactions of C/N=C(\C[SiH2]C)C(C)O

| product | reaction energy (kcal/mol) | barrier (kcal/mol) | kind |
|---|---|---|---|
| CN[C@]1(C[SiH2]C)O[C@@H]1C | +17 ± 1 | 38 ± 1 |  |
| C/N=C1\C[Si@H](C)O[C@H]1C.[H][H] | -8 ± 1 | 43 ± 1 | loss of hydrogen |
| C=NC(=C)C(C)O.C[SiH3] | +37 ± 1 | 62 ± 1 |  |
| CN/C(C[SiH2]C)=C(\C)O | +8 ± 1 | 68 ± 1 | [1,3] hydrogen shift |
| C=C/C(C[SiH2]C)=N/C.O | +16 ± 1 | 70 ± 1 | loss of water |
| C/N=C\C[SiH2]C.CC=O | +21 ± 1 | 97 ± 1 | loss of acetaldehyde |

Reactions of C#CC1(CC)NC=C1C#CN

| product | reaction energy (kcal/mol) | barrier (kcal/mol) | kind |
|---|---|---|---|
| C#C/C(CC)=C(\C#CN)C=N | -19 ± 1 | 28 ± 1 | ring opening |
| CCC1=C=CC(N)=C=C=CN1 | -5 ± 1 | 35 ± 1 | [3,3] sigmatropic shift |
| C#C/C(=C\C)NC=C=C=CN | -4 ± 1 | 57 ± 1 |  |
| C#CC1(CC)NCC1=C=C=N | +2 ± 1 | 71 ± 1 | [1,5] hydrogen shift |

Reactions of O=C1OCN2CCCC12

| product | reaction energy (kcal/mol) | barrier (kcal/mol) | kind |
|---|---|---|---|
| O=CC1CCCN1C=O | +5 ± 1 | 81 ± 1 |  |
| O=C1OC[NH+]2C[CH-]CC12 | +79 ± 1 | 86 ± 1 | hydrogen shift |
| OC1=C2CCCN2CO1 | +32 ± 1 | 87 ± 1 | [1,3] hydrogen shift |
| O/C1=C\CC/C=N/CO1 | +60 ± 1 | 87 ± 1 |  |
| O=C=C1CCCN1CO | +38 ± 1 | 88 ± 1 |  |

Reactions of CCNC(=O)NC

| product | reaction energy (kcal/mol) | barrier (kcal/mol) | kind |
|---|---|---|---|
| CCN/C(O)=N\C | +16 ± 1 | 46 ± 1 | [1,3] hydrogen shift |
| CC/N=C(/O)NC | +17 ± 1 | 47 ± 1 | [1,3] hydrogen shift |
| CC[NH2+]/C([O-])=N/C | +30 ± 1 | 48 ± 1 | [1,3] hydrogen shift |
| CC/N=C(\[O-])[NH2+]C | +31 ± 1 | 48 ± 1 | [1,3] hydrogen shift |
| C=C.CNC(=N)O | +36 ± 1 | 64 ± 1 | loss of ethylene |
| CCOC(=N)NC | +18 ± 1 | 77 ± 1 | [1,3] shift of a group |